Computed reactions, easiest found (gas phase, no zero-point energy; reactants and products apart; machine-learned potential)

{"reactant": "CCS/N=C\\N.FC1=COCN1", "reactions_kj_mol": [{"product": "CCSN[C@@H](N)[C@@H]1OCN=C1F", "barrier": 111, "reaction_energy": -117, "error": 4, "type": "addition"}, {"product": "CCSN(CN)C1OCN=C1F", "barrier": 168, "reaction_energy": -95, "error": 4, "type": "addition"}, {"product": "CCSN(C=N)C1(F)COCN1", "barrier": 179, "reaction_energy": -122, "error": 4, "type": "addition"}]}

{"reactant": "N#CP(Cl)C1(Cl)NN1", "reactions_kj_mol": [{"product": "N#C/[P+](Cl)=C(/Cl)N[NH-]", "barrier": 151, "reaction_energy": 0, "error": 3, "type": "ring opening"}, {"product": "N#C/[P+](Cl)=C(\\Cl)N[NH-]", "barrier": 162, "reaction_energy": 27, "error": 2, "type": "ring opening"}, {"product": "N#CP(Cl)C(=N)NCl", "barrier": 204, "reaction_energy": -54, "error": 9}, {"product": "Cl.N#CP(Cl)C1=NN1", "barrier": 211, "reaction_energy": 127, "error": 2, "type": "loss of hydrogen chloride"}, {"product": "N=C(Cl)NN=C=PCl", "barrier": 224, "reaction_energy": 3, "error": 2}, {"product": "ClC1=NN1.N=C=PCl", "barrier": 265, "reaction_energy": 232, "error": 2}, {"product": "ClC1=NP1C1(Cl)NN1", "barrier": 342, "reaction_energy": 161, "error": 9}]}

{"reactant": "C=NSC(=C)N(N)S", "reactions_kj_mol": [{"product": "C=NSC(=C)N([NH3+])[S-]", "barrier": 122, "reaction_energy": 79, "error": 2, "type": "[1,3] hydrogen shift"}, {"product": "C#N.CC(=S)N(N)S", "barrier": 126, "reaction_energy": -84, "error": 2, "type": "loss of hydrogen cyanide"}, {"product": "C=C1SNCSN1N", "barrier": 154, "reaction_energy": -67, "error": 2}, {"product": "C=C1SNCNN1S", "barrier": 195, "reaction_energy": -55, "error": 2}]}